Isomers by computed energy, kcal/mol (electronic energies, gas phase; best shapes found; ±0.4 kcal/mol)

CC(C)(C=O)CC=O  0.0
C/C(=C/CO)CC=O  12.2
C[C@@]12C[C@@H]1O[C@@H](O)C2  12.4
C=C(CC=O)CCO  13.1
C[C@@]1(CC=O)C[C@@H]1O  16.3
C[C@@]1(/C=C/O)C[C@@H]1O  27.7

---

CPNC(C)Br  0.0
CCNPCBr  7.2
C=[PH](Br)NCC  12.4

---

C/C(=C\C#N)CO  0.0
N#C[C@@H]1C[C@@H]1CO  9.2
CC1(CC#N)CO1  11.3
C=C(C=C=N)CO  26.8

---

CCN=C=C(F)C=O  0.0
CC1N=C1/C(F)=C\O  8.2
CC/N=C1\OC=C1F  13.7